Calculated reactions, lowest barriers found (electronic energies, gas phase; products apart; ±0.03 eV)

Reactant: C=NC(C)(O)NC(C)=O
Product: C=NC(C)=O.CC(=N)O
Barrier: 1.06 eV
Reaction energy: +0.92 eV

Reactant: C=NC(C)(O)NC(C)=O
Product: CC(=N)OC/N=C(/C)O
Barrier: 1.71 eV
Reaction energy: +0.22 eV

Reactant: C=NC(C)(O)NC(C)=O
Product: C=N/C(C)=N/C(C)=O.O
Barrier: 2.41 eV
Reaction energy: +0.98 eV